Computed reactions, easiest found (gas phase, no zero-point energy; relative to separate molecules; products apart, ions in contact; closed-shell steps only)

product, barrier, reaction energy (kcal/mol)

Start: Cl[C@@H]1N=C=C2C=C[C@H]21
N#C[C@]12C=C[C@H]1[C@@H]2Cl	12 ± 2	-60 ± 2  ([1,3] shift of a group)
ClC1=N[C]C2=CCC21	46 ± 2	-2 ± 2  ([1,6] hydrogen shift)


Start: OC1=N[C@@H]2O[C@H]1NS2
N=S.Oc1cocn1	30 ± 1	30 ± 2  (retro-[4+2] cycloaddition)
O=C1N[C@@H]2O[C@H]1NS2	46 ± 1	-10 ± 1  ([1,3] hydrogen shift)
O[C@@H]1N=CO[C@H]1N=S	59 ± 1	19 ± 2
OC1=NC(O)SN=C1	63 ± 1	-10 ± 1
N=C(O)/C(O)=N\C=S	80 ± 1	-12 ± 1


Start: C/C(N)=C(\O)CN
C=C(O)C(C)=N.N	41 ± 1	2 ± 1  (loss of ammonia)
C[C@@]1(N)O[C@@H]1CN	63 ± 1	8 ± 1
CC(N)C(=O)CN	65 ± 1	-8 ± 1
C=C(N)C(=O)CN.[H][H]	66 ± 1	24 ± 1  (loss of hydrogen)
CC(N)=C=CN.O	86 ± 1	25 ± 1  (loss of water)
CC(=N)C(O)CN	89 ± 1	-5 ± 1  ([1,3] hydrogen shift)
CC(N)=C=O.CN	106 ± 1	27 ± 1  (loss of methylamine)


Start: C=C[SiH2]C(C)=O
C=C[SiH2]C.[C-]#[O+]	51 ± 1	-5 ± 1  (loss of carbon monoxide)
C=C/[SiH]=C(/C)O	59 ± 1	26 ± 1  ([1,3] hydrogen shift)
CC(=O)[SiH]1CC1	60 ± 1	7 ± 1
C=C[SiH2]C(=C)O	66 ± 1	6 ± 1  ([1,3] hydrogen shift)
C=C1OCC[SiH2]1	71 ± 2	-2 ± 1
CC1OCC=[SiH]1	75 ± 1	28 ± 1


Start: OC1=C2NCOC2N=C1
OC1=CN=C2OCNC12	35 ± 1	-3 ± 1  ([1,5] hydrogen shift)
Oc1c[nH]c2c1NCO2	42 ± 1	-5 ± 1  ([1,5] hydrogen shift)
OC1=CN=CC12NCO2	49 ± 1	16 ± 1  ([1,5] shift of a group)
O[C@@]12C=N[C@H]3OCN1[C@H]32	64 ± 1	4 ± 1
O[C@@H]1C=N[C@@H]2OCN=C12	65 ± 1	-6 ± 1
C=NC1=C(O)C=NC1O	68 ± 1	-9 ± 1
OC1=CNC2OCN=C12	78 ± 1	-8 ± 1  ([1,5] hydrogen shift)


Start: C/C(N)=C1\CCOC1=S
CC(=N)C1=C(S)OCC1	16 ± 1	15 ± 1  ([1,5] hydrogen shift)
C/C(N)=C(/C=S)CC=O	89 ± 1	12 ± 1
CC(N)C(=C=S)CC=O	90 ± 1	32 ± 1


Start: C=C(C)C(=O)/C(=N\C)OC
C=N/C(OC)=C(\O)C(=C)C	45 ± 1	14 ± 1  ([1,5] hydrogen shift)
C=N[C@@]1(OC)C[C@H](C)C1=O	66 ± 2	12 ± 1


Start: CC(C)C(N)P.O=CON=S
CC(C)C(P)[NH2+]C=O.O=N[S-]	8 ± 1	5 ± 1  (substitution at carbon)
CC(C)[C@@H](P)N[C@H](O)ON=S	26 ± 1	-12 ± 1  (addition)


Start: CC[S+]1[BH-]2CC(O)C21
C=CC(BO)SCC	25 ± 1	-41 ± 1
C=C(O)CBSCC	44 ± 1	-27 ± 1
CC[S+]1[BH-](C)C1C=O	54 ± 2	-18 ± 1
CCSBCC1CO1	63 ± 1	-10 ± 1
CCS[C@@H]1B2C[C@H]21.O	118 ± 1	64 ± 1  (loss of water)


Start: CCC1=C=CSCC1
C#CC(=C)CC.C=S	42 ± 1	28 ± 1  (retro-[4+2] cycloaddition)
C=C.CCC#CC=S	43 ± 1	25 ± 1  (retro-[4+2] cycloaddition)
C#CC(CC)CC=S	50 ± 1	3 ± 1
C#C/C(=C\C)CCS	51 ± 1	-1 ± 1
C=C=C(CC)CC=S	61 ± 1	0 ± 1


Start: C/C=C(\N=S)C(=O)/C(O)=N\C
C=C/C(=N\S)C(=O)/C(O)=N\C	12 ± 2	-16 ± 2  ([1,5] hydrogen shift)
C/C=C1\NSO/C(=N/C)C1=O	44 ± 2	-15 ± 2


Start: CCC(O)ONCO
CCC=O.OCNO	54 ± 1	16 ± 1
C=NOC(O)CC.O	59 ± 1	6 ± 1  (loss of water)
CCC(O)O.N=CO	62 ± 1	-29 ± 1
CCC(O)O.NC=O	67 ± 1	-40 ± 1
C/C=C\O.OCNO	71 ± 1	24 ± 1
CCC(O)OCNO	80 ± 1	5 ± 1